Loss of water, calculated (gas phase, electronic energies; products apart; closed-shell steps only; from a machine-learned potential, ±0.6 kcal/mol)

(barrier, reaction energy; kcal/mol)
CCCC[C@H](CC)[C@@H](O)[SiH3] → CCCC/C(=C\[SiH3])CC.O: 67.5, 3.6
CO[C@H](F)[C@@H]1C[C@H](O)C1 → CO[C@H](F)[C@H]1C=CC1.O: 75.2, 19.0
CCCC(O)/C=C(/C)OC → CCCC=C=C(C)OC.O: 78.7, 23.0
C[C@H]1CC[C@]2(O)CCN12 → CC1CCC2=CCN21.O: 60.8, 31.0
C/C=C(/C)C(O)F → C=C/C(C)=C/F.O: 72.1, 17.2